Calculated barriers (electronic energies, gas phase; relative to separate molecules; closed-shell steps only; machine-learned potential)

COC(C)CC(C)=C(C)C
→ C=C(C)C(C)C.C=COC: Ea = 63.0 ± 0.4 kcal/mol
→ CC(C)[C@@]1(C)CO[C@H](C)C1: Ea = 95.1 ± 0.5 kcal/mol
→ C.CO/C=C/C(C)=C(C)C: Ea = 111.2 ± 0.4 kcal/mol  (loss of methane)

C=C(O)C#CC(=S)N=N
→ C=C(O)C=C=C=S.N#N: Ea = 12.0 ± 0.7 kcal/mol  (loss of nitrogen)
→ C=C(O)C#C[C]S.N#N: Ea = 12.7 ± 0.6 kcal/mol  (loss of nitrogen)
→ CC(=O)C#CC(=S)N=N: Ea = 62.0 ± 0.6 kcal/mol  ([1,3] hydrogen shift)
→ N=NC(S)=C=C1C=C1O: Ea = 74.3 ± 0.7 kcal/mol

CC#CC(Cl)=C=C(N)CF
→ CC#CC#CC(=N)CF.Cl: Ea = 20.6 ± 0.7 kcal/mol  (loss of hydrogen chloride)
→ CC#C/C(Cl)=C/C(=N)CF: Ea = 43.8 ± 0.7 kcal/mol  ([1,3] hydrogen shift)
→ C/C=C1C(Cl)=C\1C(=N)CF: Ea = 47.1 ± 0.7 kcal/mol

COC(=O)OCC1CO1.O=CO
→ CO[C@@](O)(OC=O)OC[C@H]1CO1: Ea = 17.2 ± 0.5 kcal/mol  (addition)
→ CO[C@@](O)(OC=O)OC[C@@H]1CO1: Ea = 33.3 ± 0.5 kcal/mol  (addition)
→ CO.O=COC(=O)OCC1CO1: Ea = 46.9 ± 0.5 kcal/mol
→ COC(=O)OC(CCO)OC=O: Ea = 48.4 ± 0.5 kcal/mol
→ CO[C@@H](OC[C@H]1CO1)OC(=O)O: Ea = 76.6 ± 0.5 kcal/mol  (addition)

COC(=O)OCNC(C)=O.O=[O+][O-]
→ COC(=O)O/C=[NH+]/C(C)=O.[O-]OO: Ea = 26.4 ± 2.2 kcal/mol  (hydrogen transfer between molecules)

CCN(C)C(F)(CN)CF
→ CCN(C)/C(=C\N)CF.F: Ea = 38.7 ± 0.7 kcal/mol  (loss of hydrogen fluoride)
→ CCNC.N/C=C(\F)CF: Ea = 77.6 ± 0.7 kcal/mol

COC(=O)OCC(F)F.O=CO
→ COC(O)(OC=O)OCC(F)F: Ea = 19.0 ± 0.8 kcal/mol  (addition)

CB/C(=C\C)C(CN)OC
→ C=O.CB/C(=C\CN)CC: Ea = 50.0 ± 0.7 kcal/mol  (loss of formaldehyde)
→ C=N.CB/C(=C\OC)CC: Ea = 53.5 ± 0.7 kcal/mol
→ C=C/C(BC)=C\CN.CO: Ea = 67.7 ± 0.7 kcal/mol  (loss of methanol)
→ CBC(/C=C/N)=C\C.CO: Ea = 70.5 ± 0.7 kcal/mol  (loss of methanol)

C=C(S)C1CN1.CC(NO)ON
→ C[C@@H](ON)N(O)C[C@@H](S)[C@H]1CN1: Ea = 52.5 ± 0.9 kcal/mol  (addition)

CS/C(C#N)=C(\Br)C(N)N
→ CS/C(C#N)=C(\Br)C=N.N: Ea = 57.3 ± 0.7 kcal/mol  (loss of ammonia)
→ CSC1=C(Br)C(N)NC1=N: Ea = 61.9 ± 0.7 kcal/mol
→ CSC(=C=N)[C@@]1(Br)N[C@H]1N: Ea = 72.8 ± 0.7 kcal/mol

C=CC1=NCSP1
→ C=CC1(N=C)PS1: Ea = 40.6 ± 0.5 kcal/mol  ([1,3] shift of a group)
→ C=CC(N=C)P=S: Ea = 46.4 ± 0.7 kcal/mol
→ C1=C2PSCN2C1: Ea = 51.1 ± 0.5 kcal/mol  (ring closure (ring of 4))
→ C/C=C1\N=CSP1: Ea = 70.6 ± 0.5 kcal/mol  ([1,5] hydrogen shift)
→ C=C=C1NCSP1: Ea = 75.5 ± 0.5 kcal/mol  ([1,3] hydrogen shift)

CC(=O)O.COC(=O)OCCO
→ COC(O)(OCCO)OC(C)=O: Ea = 19.0 ± 0.5 kcal/mol  (addition)
→ CO.O=C(O)CC(=O)OCCO: Ea = 81.5 ± 0.5 kcal/mol